Calculated start, saddle point and product (gas phase, electronic energies; ±0.6 kcal/mol)

C/N=C1/C=CC1N → CN=C=C/C=C/N (ring opening)

15
reactant, positions in Å
C 0.15 1.59 -1.47
N 0.10 1.65 -0.02
C -0.20 0.59 0.59
C -0.35 0.25 2.01
C -0.56 -1.06 1.75
C -0.47 -0.92 0.24
N 0.57 -1.71 -0.39
H -0.43 2.42 -1.88
H 1.18 1.73 -1.80
H -0.23 0.66 -1.89
H -0.32 0.84 2.92
H -0.73 -1.93 2.37
H -1.41 -1.09 -0.28
H 1.47 -1.48 -0.01
H 0.60 -1.55 -1.38

15
transition state, 25 kcal/mol above the reactant
C 0.28 1.92 -1.36
N 0.32 1.81 0.09
C -0.26 0.87 0.66
C -0.61 0.30 1.88
C -0.41 -1.05 1.62
C -0.40 -1.22 0.21
N 0.42 -2.16 -0.40
H -0.23 2.84 -1.63
H 1.30 1.99 -1.73
H -0.22 1.07 -1.83
H -1.01 0.78 2.76
H -0.16 -1.83 2.34
H -1.32 -1.00 -0.32
H 1.39 -2.09 -0.16
H 0.29 -2.26 -1.39

15
product, -2 kcal/mol relative to the reactant
C -0.56 2.62 -1.18
N 0.23 2.21 -0.02
C -0.11 1.27 0.68
C -0.39 0.26 1.48
C 0.05 -1.12 1.25
C 0.24 -1.65 0.04
N 0.63 -2.97 -0.21
H -0.87 3.65 -1.05
H 0.08 2.57 -2.06
H -1.44 1.99 -1.33
H -0.97 0.48 2.37
H 0.22 -1.73 2.13
H 0.03 -1.08 -0.85
H 1.10 -3.42 0.56
H 1.14 -3.10 -1.07

Changing bonds at start, saddle and product (Å; atoms numbered as listed): C3-C6 1.57, 2.15, 3.01


CCCC(C)=C=C(F)S → CCC/C(C)=C/C(F)=S ([1,3] hydrogen shift)

20
reactant, positions in Å
C -0.21 -1.25 -2.67
C 0.06 -1.10 -1.18
C 0.25 0.36 -0.77
C 0.46 0.53 0.71
C 1.75 0.01 1.29
C -0.46 1.09 1.46
C -1.39 1.60 2.22
F -1.44 2.94 2.45
S -2.56 0.66 3.11
H -0.35 -2.29 -2.94
H 0.61 -0.85 -3.25
H -1.11 -0.70 -2.95
H -0.77 -1.52 -0.60
H 0.95 -1.68 -0.91
H 1.11 0.77 -1.30
H -0.63 0.93 -1.08
H 1.83 -1.06 1.14
H 1.82 0.22 2.35
H 2.60 0.48 0.78
H -3.65 1.22 2.55

20
transition state, 41 kcal/mol above the reactant
C -0.43 -1.32 -2.63
C -0.18 -1.08 -1.15
C 0.03 0.41 -0.85
C 0.25 0.67 0.61
C 1.59 0.29 1.17
C -0.75 1.12 1.38
C -0.97 1.51 2.67
F -0.28 2.41 3.34
S -2.39 0.79 3.30
H -0.58 -2.38 -2.84
H 0.42 -0.99 -3.23
H -1.31 -0.78 -2.97
H -1.02 -1.44 -0.57
H 0.70 -1.65 -0.83
H 0.89 0.77 -1.42
H -0.85 0.96 -1.18
H 1.75 -0.79 1.10
H 1.69 0.58 2.21
H 2.39 0.76 0.59
H -2.09 0.52 1.73

20
product, -26 kcal/mol relative to the reactant
C -0.15 -1.68 -2.46
C -0.04 -1.25 -1.00
C -0.14 0.27 -0.85
C 0.02 0.70 0.58
C 1.42 0.61 1.13
C -1.07 1.11 1.26
C -1.14 1.52 2.65
F 0.05 1.57 3.27
S -2.48 1.91 3.46
H -0.10 -2.76 -2.56
H 0.66 -1.25 -3.05
H -1.09 -1.34 -2.89
H -0.83 -1.71 -0.41
H 0.91 -1.60 -0.59
H 0.64 0.74 -1.46
H -1.11 0.61 -1.23
H 2.08 0.15 0.40
H 1.45 0.01 2.05
H 1.81 1.59 1.38
H -2.02 1.13 0.76

Bond lengths, start to saddle to product (Å; atoms in order): S9-H20 1.34, 1.62, 2.85; C6-H20 3.37, 1.51, 1.08